Loss of methylamine, calculated (gas phase, electronic energies; products apart; closed-shell steps only; ±0.6 kcal/mol)

reaction energy in kcal/mol
C=C=CN(N)NC | C=C=CN=N.CN | -3
CN[C@@]1(C)CCC[Si@H]1C | CC1=CCC[SiH]1C.CN | 12
CN[C@@]1(C)CCC[Si@H]1C | C=C1CCC[SiH]1C.CN | 17
CNC1(C)C=CCCC1 | CC1=CCCC=C1.CN | 15
CNN1CNC(=S)C1C(=O)F | CN.O=C(F)C1=NCNC1=S | -7
COCC(O)(Cl)CN | CN.COCC(=O)Cl | 14
CNN(O)COC | CN.COCN=O | 11